Calculated barriers (gas phase, electronic energies; relative to separate molecules; closed-shell steps only; machine-learned potential)

Reactions of CCC#CO.CCC(C)(Cl)Br
* CC[C@H]([C]O)C[C@@](Cl)(Br)CC, Ea = 60 ± 2 kcal/mol  (addition)
* CC[C@H]([C]O)CC[C@@](C)(Cl)Br, Ea = 61 ± 2 kcal/mol  (addition)

Reactions of CC1(Br)CCC=C(Cl)C1
* Br.CC1=CCC=C(Cl)C1, Ea = 50 ± 1 kcal/mol  (loss of hydrogen bromide)
* Br.CC1=CC(Cl)=CCC1, Ea = 50 ± 1 kcal/mol  (loss of hydrogen bromide)
* Br.C=C1CCC=C(Cl)C1, Ea = 52 ± 1 kcal/mol  (loss of hydrogen bromide)
* C=C(Cl)CCCC(=C)Br, Ea = 82 ± 1 kcal/mol
* CC1(Br)C=C=CCC1.Cl, Ea = 90 ± 1 kcal/mol  (loss of hydrogen chloride)
* C=C(Cl)CC/C=C(\C)Br, Ea = 96 ± 1 kcal/mol
* Cl[C@H]1C[C@@]2(Br)CC[C@@H]1C2, Ea = 114 ± 2 kcal/mol